Lowest calculated barriers found (electronic energies, gas phase; reactants and products apart; ±0.8 kcal/mol)

reaction, reaction energy, barrier (kcal/mol)
CON(C#N)C(C)N=O>>C=O.CC(N=O)N=C=N,-23.0,32.4
CON(C#N)C(C)N=O>>C=CN=O.CON=C=N,27.6,54.2
COCc1ccc(CC(=O)O)[nH]1>>COCC1C=CC(CC(=O)O)=N1,16.6,51.5
COCc1ccc(CC(=O)O)[nH]1>>COCC1=CC=C2CC(=O)N12.O,44.0,69.9
COCc1ccc(CC(=O)O)[nH]1>>CO/C=C/C=C\C(=N)CC(=O)O,26.7,100.3
C=CCC1=CNO1.PC(=S)C1=CN1>>PC1=C2N[C@H]2[C@@H](CC2=CNO2)CS1,-60.1,8.2
C=CCC1=CNO1.PC(=S)C1=CN1>>PC(=S)C1(C/C=C/C2=CNO2)CN1,-64.2,15.0